Calculated reactions and barriers (gas phase, no zero-point energy; products apart; ±0.7 kcal/mol)

Clc1ccc([CH:2]([CH3:1])[Cl:3])cc1 → Clc1ccc([CH:2]=[CH2:1])cc1.[ClH:3] (loss of hydrogen chloride): broken C1–H4, C2–Cl3; formed Cl3–H4; barrier 51.9 kcal/mol; ΔE = 17.7 kcal/mol

ClC([CH3:1])[c:2]1cc[c:3](Cl)cc1 → Cl[C@H]1[CH2:1][C@@:2]12C=C[C@@H:3](Cl)C=C2 (rearrangement): broken C1–H4; formed C1–C2, C3–H4; barrier 92.1 kcal/mol; ΔE = 41.6 kcal/mol